Computed reactant, transition state and product (electronic energies, gas phase; from a machine-learned potential, ±2 kJ/mol)

C[C@]12C[C@H]1C[SiH2]2 → CC1CC=C[SiH2]1

Reactant (Å):
C 0.60 -0.84 -1.71
C 0.29 -0.01 -0.51
C 1.34 0.17 0.56
C 0.10 -0.57 0.93
C -0.99 0.31 1.55
Si -1.12 1.14 -0.14
H 1.26 -1.68 -1.45
H -0.31 -1.26 -2.15
H 1.11 -0.26 -2.48
H 2.23 -0.42 0.42
H 1.52 1.15 1.01
H 0.16 -1.63 1.13
H -1.89 -0.25 1.79
H -0.67 0.86 2.43
H -2.36 0.76 -0.85
H -0.93 2.61 -0.29

Transition state (Å), 244 kJ/mol above it:
C 1.19 0.60 -1.69
C 0.33 0.25 -0.51
C 0.89 -0.67 0.53
C -0.03 -0.76 1.70
C -1.16 0.04 1.49
Si -1.49 0.16 -0.37
H 1.18 -0.19 -2.45
H 0.84 1.51 -2.18
H 2.23 0.76 -1.40
H 0.97 -1.68 0.08
H 1.90 -0.41 0.85
H 0.26 -1.22 2.63
H -1.86 0.23 2.29
H -0.46 1.01 0.96
H -2.25 -0.96 -1.01
H -2.22 1.41 -0.66

Product (Å), at -89 kJ/mol:
C 1.03 0.27 -1.73
C 0.41 0.54 -0.36
C 0.93 -0.42 0.73
C -0.14 -0.67 1.77
C -1.41 -0.32 1.49
Si -1.46 0.41 -0.21
H 0.75 -0.71 -2.09
H 0.70 1.00 -2.47
H 2.12 0.31 -1.69
H 1.21 -1.38 0.28
H 1.84 -0.04 1.20
H 0.14 -1.16 2.69
H -2.20 -0.53 2.19
H 0.66 1.56 -0.05
H -2.07 -0.49 -1.21
H -2.16 1.71 -0.31

Bond lengths, start to saddle to product (Å; atoms in order): C2–C4 1.55, 2.46, 2.51; C5–H14 1.09, 1.31, 3.19; C2–H14 3.20, 1.83, 1.09


CCC1=C(C)NCC1=O → CCc1c(O)c[nH]c1C ([1,3] hydrogen shift)

Reactant (Å):
C 1.95 -1.27 0.85
C 0.52 -1.04 1.31
C -0.36 -0.18 0.45
C -0.14 0.56 -0.67
C 1.07 0.72 -1.53
N -1.24 1.35 -1.02
C -2.37 0.97 -0.19
C -1.74 0.04 0.85
O -2.32 -0.40 1.83
H 2.47 -1.88 1.58
H 2.49 -0.33 0.75
H 1.98 -1.79 -0.11
H 0.53 -0.60 2.31
H 0.01 -2.00 1.43
H 1.73 -0.14 -1.47
H 1.63 1.61 -1.21
H 0.77 0.88 -2.56
H -1.40 1.44 -2.01
H -2.83 1.83 0.30
H -3.13 0.43 -0.75

Transition state (Å), 289 kJ/mol above it:
C 1.98 -1.10 0.90
C 0.52 -0.99 1.31
C -0.40 -0.25 0.38
C -0.17 0.46 -0.80
C 1.08 0.64 -1.59
N -1.28 1.14 -1.19
C -2.36 0.86 -0.31
C -1.73 0.07 0.71
O -2.41 0.10 1.82
H 2.54 -1.63 1.66
H 2.44 -0.12 0.78
H 2.10 -1.64 -0.04
H 0.45 -0.51 2.29
H 0.12 -1.99 1.46
H 1.56 -0.31 -1.79
H 1.79 1.27 -1.06
H 0.86 1.13 -2.54
H -1.38 1.51 -2.12
H -2.86 1.11 1.03
H -3.25 0.45 -0.78

Product (Å), at 16 kJ/mol:
C 1.97 -0.86 1.04
C 0.49 -0.76 1.38
C -0.37 -0.08 0.36
C -0.09 0.40 -0.91
C 1.15 0.42 -1.74
N -1.25 0.93 -1.41
C -2.28 0.82 -0.51
C -1.74 0.20 0.59
O -2.35 -0.15 1.77
H 2.51 -1.35 1.85
H 2.41 0.12 0.89
H 2.14 -1.45 0.14
H 0.38 -0.24 2.33
H 0.09 -1.77 1.56
H 1.52 -0.58 -1.95
H 1.95 0.99 -1.27
H 0.94 0.89 -2.70
H -1.32 1.35 -2.32
H -3.27 0.13 1.73
H -3.26 1.19 -0.71

Changing bonds at start, saddle and product (Å; atoms numbered as listed): C7–H19 1.09, 1.45, 2.55; O9–H19 2.75, 1.36, 0.96